Calculated reactions, lowest barriers found (electronic energies, gas phase; products apart; closed-shell steps only)

Start: O/N=C(/[SiH3])Cc1ccco1
→ O=N[C@]1([SiH3])C[C@]12CC=CO2: energy change 1.69 ± 0.03 eV, Ea = 2.23 ± 0.03 eV
→ O=N[C@]1([SiH3])C[C@H]2OC=C[C@@H]21: energy change 3.13 ± 0.03 eV, Ea = 3.71 ± 0.03 eV


Start: C=C(CCC(C)(C)[SiH3])[SiH](C)O
→ C[Si@H]1O[C@]1(C)CCC(C)(C)[SiH3]: energy change 1.15 ± 0.03 eV, Ea = 2.96 ± 0.04 eV
→ C.C=C([SiH3])CCC(=C)[SiH](C)O: energy change 0.81 ± 0.03 eV, Ea = 3.82 ± 0.09 eV